Computed reactions, easiest found (gas phase, electronic energies; reactants and products apart)

product, barrier, reaction energy (kcal/mol)

From C#CC(O)F.CC(O)C(=N)S
C[C@@H](O)C(=S)N/C=C/[C@@H](O)F	27.5 ± 0.8	-50.6 ± 0.8
C[C@@H](O)[C@@](N)(S)C=C=C(O)F	40.0 ± 0.8	-14.2 ± 0.8
C[C@@H](O/C=C/[C@H](O)F)C(=N)S	47.3 ± 0.8	-34.0 ± 0.8
From C=C(F)NCO.C=CCSCBr
CC(CSCBr)C/C(F)=N/CO	37.8 ± 0.8	-33.5 ± 0.8
OCNC(F)CC/C=C/SCBr	48.9 ± 2.2	-23.4 ± 0.8
C=C(F)N(CO)C(C)CSCBr	63.4 ± 0.8	-18.0 ± 0.8
From CCOPC(O)C#CN
CCO[PH2]1OC1C#CN	43.5 ± 0.6	16.9 ± 0.6
CCO/P=C/C#CN.O	55.3 ± 0.7	1.9 ± 0.6
CCO/P=C\C#CN.O	56.2 ± 0.7	0.4 ± 0.6
CCOPC=C=C=N.O	60.9 ± 0.7	10.9 ± 0.6
C=C.NC#CC(O)PO	67.0 ± 0.6	17.0 ± 0.6
C#CN.CCOPC=O	68.1 ± 0.6	18.1 ± 0.7
CCOPC(O)C=C=N	74.7 ± 0.6	-12.4 ± 0.6
From O/C=[NH+]/[SiH2-]
N=C[OH+][SiH2-]	27.8 ± 0.3	14.3 ± 0.3
O=CN[SiH3]	28.6 ± 0.3	-52.0 ± 0.3
O/C=N/[SiH3]	37.6 ± 0.3	-40.1 ± 0.3
O[C][NH+]=[SiH-].[H][H]	42.1 ± 0.3	35.6 ± 0.3
OC1=[SiH]N1.[H][H]	45.2 ± 0.3	27.1 ± 0.3
C#[N+][SiH2-].O	63.8 ± 0.3	19.0 ± 0.3